Partners for COCC(=O)F: lowest calculated barriers found (gas phase, no zero-point energy; reactants and products apart; machine-learned potential, ±2 kJ/mol)

| partner | products | barrier (kJ/mol) | reaction energy (kJ/mol) |
|---|---|---|---|
| dimethylborane | COCC(F)OB(C)C | 36 | -187 |
| hydroxylamine | COCC(=O)NO.F | 74 | -42 |
| ammonia | COCC(N)=O.F | 89 | -40 |
| vinyl alcohol | COCC(O)(F)CC=O | 83 | -70 |
| N,N-dimethylvinylamine | CO/C=C(\F)OC(C)N(C)C | 127 | +40 |
| methyl vinyl ether | CO/C=C(/F)OC(C)OC | 164 | +23 |
| hydrazine | COCC(=O)NN.F | 93 | -65 |
| phosphaethene | CO/C=C(\F)OPC | 124 | -35 |
| hydrogen cyanide | CO/C=C(\F)OC=N | 195 | +79 |
| nitrone | COCC(=O)ON(C)CF | 108 | -54 |
| hydrogen bromide | COCC(=O)Br.F | 115 | +4 |
| methanol | COCC(=O)OC.F | 138 | -43 |